[1,3] shift of a group, calculated (gas phase, no zero-point energy; closed-shell steps only)

(barrier; kJ/mol)
- N=NOC([O-])=C=[S+]N → N[S+]=C=C([O-])NN=O: 125 ± 2
- C=C(F)C(S)(Cl)CCl → F/C(CCl)=C(\S)CCl: 178 ± 9
- CC=C=C1CC=C(Cl)C1N → CC=C=C1CC1/C(Cl)=C\N: 278 ± 9
- N/N=C(/CCl)O[SiH3] → NN([SiH3])C(=O)CCl: 243 ± 2
- CCC(Cl)OC=N → CCC(Cl)NC=O: 243 ± 2
- NCCCC1(Br)CN=CO1 → NCCCC1(Br)CN1C=O: 257 ± 3